Lowest calculated barriers found (gas phase, no zero-point energy; products apart; machine-learned potential)

{"reactant": "N=C=C(N=C=C1[C@H]2N[C@@H]12)ON", "reactions_kcal_mol": [{"product": "N=C=C([N-]C#CC1C=[NH+]1)ON", "barrier": 25.1, "reaction_energy": 17.6, "error": 2.1, "type": "ring opening"}, {"product": "N=C=C(N=C=C=CC=N)ON", "barrier": 27.0, "reaction_energy": -45.6, "error": 0.8}, {"product": "N#C/C(=N/[C][C@@H]1[C@H]2N[C@@H]12)ON", "barrier": 38.5, "reaction_energy": -15.0, "error": 0.8, "type": "[1,6] hydrogen shift"}]}

---

{"reactant": "C=C(C)C1CC(=O)C1", "reactions_kcal_mol": [{"product": "C=C1CC=C(C)CO1", "barrier": 42.5, "reaction_energy": -1.5, "error": 0.3, "type": "[3,3] sigmatropic shift"}, {"product": "C=C=O.C=CC(=C)C", "barrier": 43.8, "reaction_energy": 21.6, "error": 0.3, "type": "retro-[2+2] cycloaddition"}, {"product": "C[C@@]12CC(=O)C[C@@H]1C2", "barrier": 70.3, "reaction_energy": -15.1, "error": 2.0}, {"product": "C=C(C)/C=C/C(C)=O", "barrier": 72.6, "reaction_energy": -10.2, "error": 0.4}, {"product": "C=C(C)C(C)C=C=O", "barrier": 79.7, "reaction_energy": 2.0, "error": 0.3}, {"product": "C=C(C)C(=C)CC=O", "barrier": 89.2, "reaction_energy": -0.7, "error": 2.0}, {"product": "CC1=C[C@]2(O)C[C@H]1C2", "barrier": 92.9, "reaction_energy": 15.0, "error": 0.4}]}